Loss of ketene, calculated barrier and reaction energy (electronic energies, gas phase; products apart, ions in contact; closed-shell steps only; from a machine-learned potential, ±0.5 kcal/mol)

barrier, reaction energy in kcal/mol
- O=C1CCC(=O)S1 → C=C=O.S=C1CO1: 89.7, +79.9
- CC(=O)C[N+](=O)[S-] → C=C=O.C=[N+]([O-])S: 57.8, +38.3
- CC(=O)N(C#CC#CCl)CBr → C=C=O.ClC#CC=C=NCBr: 65.0, +29.4
- C=COC(=S)C(C)Cl → C=C=O.CC(Cl)C=S: 80.0, +17.0
- CC(=O)OC1CN1 → C=C=O.OC1CN1: 75.3, +36.9
- CC(=O)CC1CN1 → C=C=O.CC1CN1: 91.2, +27.9
- CC(=O)[C@H]1[CH+]CC[C@@H]1N → C=C=O.[NH3+]C1C=CCC1: 63.3, -14.1